Loss of water: 6 computed examples (electronic energies, gas phase; products apart; closed-shell steps only; ±0.6 kcal/mol)

barrier, reaction energy in kcal/mol
CCN(Br)N(O)CO>>CCN(Br)/N=C\O.O  43.8  -27.7
C/C(=C\CO)SCS>>C=CC(=C)SCS.O  64.0  +9.6
C=C1CNCNC1(O)CC>>C=C1CNCN=C1CC.O  46.3  +6.5
CPOCC(C)O>>C=CCOPC.O  75.2  +17.5
CC(=N)CC(=O)OCCO>>C=COC(=O)CC(C)=N.O  77.1  +13.8
CP1CCNC1(C)O>>CC1=NCCP1C.O  45.4  +5.1